Substitution at carbon, calculated barrier and reaction energy (gas phase, no zero-point energy; relative to the pair in contact; products in contact; closed-shell steps only; machine-learned potential, ±3 kJ/mol)

(barrier, reaction energy; kJ/mol)
- C=C(C)COP(=O)(OC)OC.[F-] → C=C(F)COP(=O)(OC)OC.[CH3-]: 319, 285
- C=C[O-].COCCOP(=O)(OC)OC → C=COC.COCCOP(=O)([O-])OC: 57, -96
- COP(=O)(OC)OCc1cccs1.[Cl-] → CCl.COP(=O)([O-])OCc1cccs1: 75, -13
- COP(=O)(OC)OC.[N-]=[N+]=[N-] → CN=[N+]=[N-].COP(=O)([O-])OC: 71, -59
- COP(=O)(OC)OC.C[O-] → COC.COP(=O)([O-])OC: 45, -173
- COP(=O)(OC)OCCF.[Cl-] → COP(=O)(OC)OCCCl.[F-]: 144, 89
- COP(=O)(OC)OCS.[Cl-] → COP(=O)(OC)OCCl.[SH-]: 138, 92
- C=C(C)COP(=O)(OC)OC.[F-] → C=C(C)COP(=O)([O-])OC.CF: 220, -74
- COP(=O)(OC)OC.[CH2-]C#N → CCC#N.COP(=O)([O-])OC: 48, -236
- COP(=O)(OC)OC.[Br-] → CBr.COP(=O)([O-])OC: 72, 11
- COP(=O)(OC)OCCF.[NH2-] → COP(=O)(OC)OCCN.[F-]: 64, -182
- C=C[O-].COP(=O)(OC)OC → C=COC.COP(=O)([O-])OC: 57, -98